Computed reactions and their energies (gas phase, electronic energies; products apart; ±2 kJ/mol)

C=[C:1]([OH:2])[CH:3](N)C(C)=[O:4]>>C/C(=[CH:3]/N)[OH:4].C=[C:1]=[O:2]
broken C1–C3, O2–H5; formed O4–H5
energy change 111 kJ/mol

CC(=O)C(N)C(=[CH2:1])[OH:2]>>CC(=O)C(N)C([CH3:1])=[O:2]
broken O2–H3; formed C1–H3
energy change -34 kJ/mol

C=C(O)[CH:1](N)C(C)=[O:2]>>C=C(O)/[C:1](N)=C(/C)[OH:2]
broken C1–H3; formed O2–H3
energy change 35 kJ/mol

CC(=O)C([C:2](O)=[CH2:1])[NH2:3]>>CC(=O)[C@@H]1[C@:2](O)([CH3:1])[NH:3]1
broken N3–H4; formed C1–H4, C2–N3
energy change 37 kJ/mol

* * *

C[CH2:1][C:2]1([Br:3])OCO1>>C[CH:1]=[C:2]1OCO1.[BrH:3]
broken C1–H4, C2–Br3; formed Br3–H4
energy change 94 kJ/mol

CC[C:1]1(Br)[O:2][CH2:3][O:4]1>>CC[C:1](Br)=[O:2].[CH2:3]=[O:4]
broken C1–O4, O2–C3
energy change -25 kJ/mol

C1O[C:3]([CH2:2][CH3:1])([Br:4])O1>>C1O[C:3]([CH3:1])([CH2:2][Br:4])O1
broken C1–C2, C3–Br4; formed C1–C3, C2–Br4
energy change 7 kJ/mol

* * *

O=C=C=C1N(O)C2=C[S:2][CH:1]12>>O=C=C=C1N(O)C(C=[S:2])=[CH:1]1
broken C1–S2
energy change -99 kJ/mol

* * *

CC(C)=N/[CH:1]=N/[CH2:2][Br:3]>>CC(C)=N[CH:1](N=[CH2:2])[Br:3]
broken C2–Br3; formed C1–Br3
energy change 31 kJ/mol

CC(=N/[CH:2]=N/CBr)[CH3:1]>>CC(N=[C:2]=NCBr)=[CH2:1].[H:3][H:4]
broken C1–H3, C2–H4; formed H3–H4
energy change 143 kJ/mol